Calculated reaction path (gas phase, electronic energies; ±0.7 kcal/mol)

CC#CC(=C=N)C1OC=C1C → CC#CC(=C=N)/C=C(\C)C=O (ring opening)

Start (Å)
C 4.32 -0.10 0.60
C 2.89 -0.22 0.39
C 1.70 -0.32 0.19
C 0.29 -0.38 -0.03
C -0.32 -1.54 -0.23
N -0.91 -2.60 -0.26
C -0.52 0.88 -0.11
O -0.52 1.48 -1.47
C -1.89 1.32 -1.43
C -2.02 0.76 -0.22
C -3.08 0.25 0.67
H 4.86 -0.06 -0.35
H 4.70 -0.95 1.17
H 4.55 0.81 1.16
H -1.03 -3.02 -1.18
H -0.14 1.62 0.59
H -2.51 1.64 -2.26
H -3.12 0.82 1.60
H -2.92 -0.79 0.93
H -4.06 0.33 0.19

Saddle point (Å), 18.6 kcal/mol above the start
C 4.23 -0.08 1.15
C 2.83 -0.21 0.74
C 1.68 -0.31 0.40
C 0.31 -0.38 -0.01
C -0.25 -1.57 -0.24
N -0.82 -2.63 -0.32
C -0.48 0.78 -0.31
O -0.79 1.54 -2.14
C -1.99 1.44 -1.63
C -1.93 0.77 -0.45
C -2.96 0.17 0.45
H 4.88 -0.03 0.28
H 4.53 -0.94 1.75
H 4.38 0.81 1.74
H -0.83 -3.15 -1.19
H 0.03 1.73 -0.17
H -2.83 1.93 -2.12
H -2.90 0.58 1.46
H -2.87 -0.91 0.53
H -3.95 0.39 0.06

Product (Å), -26.1 kcal/mol from the start
C 4.05 0.10 1.63
C 2.71 -0.12 1.12
C 1.59 -0.31 0.70
C 0.27 -0.49 0.18
C -0.35 -1.64 0.45
N -0.95 -2.64 0.80
C -0.30 0.52 -0.70
O -1.11 2.49 -2.53
C -1.92 1.82 -1.93
C -1.60 0.73 -0.98
C -2.75 -0.03 -0.39
H 4.77 0.19 0.82
H 4.36 -0.73 2.27
H 4.10 1.02 2.22
H -0.83 -3.48 0.23
H 0.41 1.19 -1.17
H -3.00 2.02 -2.06
H -2.58 -0.24 0.67
H -2.91 -0.99 -0.88
H -3.67 0.54 -0.49

Bond lengths, start to saddle to product (Å; atoms in order): C7–O8 1.49, 2.00, 2.80


CS[SiH2][C@@H]1C[C@H](Cl)CO1 → CS[SiH2]C1C=CCO1.Cl (loss of hydrogen chloride)

Start (Å)
C 2.14 -3.18 -0.14
S 0.60 -2.19 -0.15
Si 1.53 -0.29 -0.16
C 0.18 1.02 -0.09
C -0.78 0.95 1.12
C -2.15 1.31 0.51
Cl -3.28 -0.08 0.60
C -1.81 1.65 -0.94
O -0.66 0.89 -1.24
H 2.70 -3.02 0.77
H 2.75 -2.94 -1.01
H 1.84 -4.22 -0.20
H 2.37 -0.12 -1.36
H 2.38 -0.12 1.04
H 0.65 2.02 -0.11
H -0.82 -0.04 1.56
H -0.49 1.66 1.89
H -2.64 2.12 1.03
H -2.60 1.39 -1.64
H -1.58 2.72 -1.01

Saddle point (Å), 58.6 kcal/mol above the start
C 2.00 -3.16 -0.24
S 0.53 -2.09 -0.06
Si 1.57 -0.26 -0.02
C 0.32 1.17 -0.06
C -0.69 1.23 1.07
C -1.91 1.62 0.50
Cl -2.95 -0.70 0.93
C -1.75 1.62 -0.98
O -0.49 1.04 -1.23
H 2.63 -3.12 0.65
H 2.57 -2.89 -1.12
H 1.62 -4.18 -0.36
H 2.48 -0.13 -1.18
H 2.37 -0.09 1.21
H 0.88 2.12 -0.09
H -1.34 0.16 1.13
H -0.43 1.48 2.09
H -2.79 1.96 1.01
H -2.53 1.07 -1.51
H -1.78 2.68 -1.29

Product (Å), 11.6 kcal/mol from the start
C 0.97 -2.97 -0.21
S 0.17 -1.48 -0.88
Si 1.63 -0.01 -0.35
C 0.67 1.61 -0.19
C -0.27 1.62 0.97
C -1.53 1.65 0.55
Cl -1.61 -1.76 2.22
C -1.56 1.68 -0.95
O -0.19 1.71 -1.35
H 1.14 -2.88 0.86
H 1.91 -3.17 -0.73
H 0.29 -3.79 -0.40
H 2.68 0.09 -1.38
H 2.25 -0.41 0.93
H 1.35 2.46 -0.17
H -1.10 -1.43 1.08
H 0.06 1.58 2.00
H -2.41 1.65 1.16
H -2.04 0.80 -1.37
H -2.07 2.57 -1.34

Changing bonds at start, saddle and product (Å; atoms numbered as listed): C5–H16 1.09, 1.25, 3.16; C6–Cl7 1.79, 2.58, 3.80; Cl7–H16 2.64, 1.84, 1.30